Isomers by computed energy, kcal/mol (gas phase, no zero-point energy; best shapes found; machine-learned potential)

isomer,energy
O=NC(=S)C(=O)F,0.0
O=NC(=O)C(F)=S,9.6 ± 2.1
O=C=C(F)SN=O,14.5 ± 2.1
O=NC12O[S+]1[C-]2F,40.6 ± 2.1

isomer,energy
CCOCC1=C(CC)NCS1,0.0
C=[NH+]/C(CC)=C(\[S-])COCC,17.1 ± 0.8
CCOC[C@]12SCN1[C@H]2CC,31.4 ± 0.8
CCOCC1=C(CC)[N-]C[SH+]1,38.1 ± 0.8